Easiest reactions found, calculated (gas phase, no zero-point energy; reactants and products apart; from a machine-learned potential)

# CCC1(O)CBCS1
* C=C(CC)SCBO, activation energy 13.9 ± 0.6 kcal/mol, energy change -20.2 ± 0.6 kcal/mol
* CCC(=O)CBCS, activation energy 44.6 ± 0.6 kcal/mol, energy change 7.3 ± 0.6 kcal/mol
* CCC1=[O+][BH-](CS)C1, activation energy 45.0 ± 0.6 kcal/mol, energy change 5.2 ± 0.6 kcal/mol
* CCC1=CBCS1.O, activation energy 47.5 ± 0.6 kcal/mol, energy change 1.6 ± 0.6 kcal/mol
* CC/C(O)=C\BCS, activation energy 68.5 ± 0.6 kcal/mol, energy change 7.3 ± 0.6 kcal/mol


# C[C@H](S)[C@]1(C)C(=O)C1(C)C
* CC(C)=C(C)C(C)S.[C-]#[O+], activation energy 38.0 ± 0.7 kcal/mol, energy change -18.0 ± 0.7 kcal/mol
* C[C@@H]1S[C@]2(O)C(C)(C)[C@]12C, activation energy 50.5 ± 0.7 kcal/mol, energy change -3.5 ± 0.7 kcal/mol


# CSC#CCN.N=C(CO)N=O
* CS/C(=C\CN)OCC(=N)N=O, activation energy 50.3 ± 2.2 kcal/mol, energy change -27.0 ± 2.2 kcal/mol